Calculated reactions, lowest barriers found (electronic energies, gas phase; relative to separate molecules; ±0.7 kcal/mol)

reaction, barrier, reaction energy (kcal/mol)
C=C=C1OS1.NC1C[SiH2]C1 >> C=C=CSO[Si@H]1C[C@@H](N)C1  39.9  -79.7